Lowest calculated barriers found (electronic energies, gas phase; products apart; closed-shell steps only; from a machine-learned potential)

Reactions of C=CCOC(=O)Cc1ccc(Cl)cc1
- O=CCCC(=O)Cc1ccc(Cl)cc1: Ea = 311 ± 4 kJ/mol   ΔE = -14 ± 4 kJ/mol
- C=C=C.O=C(O)Cc1ccc(Cl)cc1: Ea = 354 ± 4 kJ/mol   ΔE = 108 ± 4 kJ/mol


Reactions of C=CCOC(=O)CNC(C)=O
- CC(=O)N1CCCOC(=O)C1: Ea = 345 ± 3 kJ/mol   ΔE = -28 ± 3 kJ/mol
- C=C=C.CC(=O)NCC(=O)O: Ea = 356 ± 3 kJ/mol   ΔE = 105 ± 3 kJ/mol
- C.C=CCOC(=O)CN=C=O: Ea = 371 ± 3 kJ/mol   ΔE = 72 ± 3 kJ/mol  (loss of methane)


Reactions of C=CC(OC(C)=O)C1CCC1
- CC(=O)OC/C=C/C1CCC1: Ea = 181 ± 2 kJ/mol   ΔE = 3 ± 2 kJ/mol  ([3,3] sigmatropic shift)
- CC(=O)CCC(=O)C1CCC1: Ea = 309 ± 2 kJ/mol   ΔE = -32 ± 2 kJ/mol
- C=CC(/C=C/CC)OC(C)=O: Ea = 333 ± 9 kJ/mol   ΔE = -14 ± 2 kJ/mol


Reactions of C=CC(OC(=O)CNC(C)=O)c1cccs1
- C=C[C@H](O[C@@]1(O)CN=C(C)O1)c1cccs1: Ea = 201 ± 5 kJ/mol   ΔE = 82 ± 5 kJ/mol
- C.C=CC(OC(=O)CN=C=O)c1cccs1: Ea = 373 ± 5 kJ/mol   ΔE = 72 ± 5 kJ/mol  (loss of methane)


Reactions of C=CC(OC(=O)CCC)S(C)(=O)=O
- C=CC1OC(O)(CCC)OS1(=C)=O: Ea = 255 ± 4 kJ/mol   ΔE = 220 ± 4 kJ/mol
- C=CC(OC(=O)CCC)=S(C)(=O)O: Ea = 272 ± 4 kJ/mol   ΔE = 186 ± 4 kJ/mol  ([1,3] hydrogen shift)
- CCCC(=O)OC1=CCO[SH]1(C)=O: Ea = 478 ± 4 kJ/mol   ΔE = 277 ± 4 kJ/mol


Reactions of C=CC(OC(C)=O)P(C)C
- CC(=O)OC/C=C/P(C)C: Ea = 168 ± 3 kJ/mol   ΔE = -8 ± 3 kJ/mol  ([3,3] sigmatropic shift)
- C=C=CP(C)C.CC(=O)O: Ea = 231 ± 3 kJ/mol   ΔE = 90 ± 3 kJ/mol  (loss of acetic acid)
- C=C1O[C@H](C)[C@H](P(C)C)O1: Ea = 259 ± 3 kJ/mol   ΔE = 52 ± 3 kJ/mol
- CP(C)C1=CCC(C)(O)O1: Ea = 295 ± 3 kJ/mol   ΔE = -5 ± 3 kJ/mol
- C=CC(OC(=C)O)P(C)C: Ea = 313 ± 3 kJ/mol   ΔE = 114 ± 3 kJ/mol  ([1,3] hydrogen shift)
- C=C=O.C=CC(O)P(C)C: Ea = 314 ± 3 kJ/mol   ΔE = 166 ± 3 kJ/mol  (loss of ketene)
- C=C1OCCC(P(C)C)O1: Ea = 322 ± 3 kJ/mol   ΔE = 72 ± 3 kJ/mol


Reactions of C=CC(O)OC(=O)CC(F)F
- C=CC=O.O=C(O)CC(F)F: Ea = 79 ± 3 kJ/mol   ΔE = 39 ± 3 kJ/mol
- O=C(CC(F)F)OC/C=C/O: Ea = 170 ± 3 kJ/mol   ΔE = 16 ± 3 kJ/mol  ([3,3] sigmatropic shift)
- C[C@H]1O/C(=C\C(F)F)O[C@H]1O: Ea = 272 ± 3 kJ/mol   ΔE = 41 ± 3 kJ/mol
- C[C@H]1O/C(=C/C(F)F)O[C@H]1O: Ea = 284 ± 3 kJ/mol   ΔE = 43 ± 3 kJ/mol
- C[C@H]1O[C@H]1OC(=O)CC(F)F: Ea = 296 ± 3 kJ/mol   ΔE = 55 ± 3 kJ/mol


Reactions of C=CCOC(=O)CCC#N
- C=C=C.N#CCCC(=O)O: Ea = 274 ± 3 kJ/mol   ΔE = 105 ± 3 kJ/mol
- N#CCC=C1OCCCO1: Ea = 312 ± 3 kJ/mol   ΔE = 69 ± 3 kJ/mol
- C=CCO.N#CCC=C=O: Ea = 325 ± 3 kJ/mol   ΔE = 184 ± 3 kJ/mol
- N#CCCC1(O)CC=CO1: Ea = 325 ± 3 kJ/mol   ΔE = 7 ± 3 kJ/mol
- C=CCOC(=O)CC=C=N: Ea = 397 ± 3 kJ/mol   ΔE = 116 ± 3 kJ/mol


Reactions of C=C[C@H](OC(=O)C[C@@H]1CO1)c1ccco1
- C=CC(OC(=O)/C=C\CO)c1ccco1: Ea = 239 ± 3 kJ/mol   ΔE = -49 ± 3 kJ/mol


Reactions of C=CC(NC(C)=O)OC(=O)CC#CC
- C=C=CNC(C)=O.CC#CCC(=O)O: Ea = 212 ± 4 kJ/mol   ΔE = 114 ± 4 kJ/mol


Reactions of C=CC(OC(=O)CF)S(C)=O
- CSOC/C=C/OC(=O)CF: Ea = 96 ± 3 kJ/mol   ΔE = 10 ± 3 kJ/mol  ([2,3] sigmatropic shift)
- C/C=C/OC(=O)CF.C=S=O: Ea = 168 ± 3 kJ/mol   ΔE = 55 ± 3 kJ/mol
- C=CC1OC(O)(CF)O[S+]1[CH2-]: Ea = 196 ± 3 kJ/mol   ΔE = 108 ± 3 kJ/mol
- CS(=O)/C=C/COC(=O)CF: Ea = 201 ± 3 kJ/mol   ΔE = -4 ± 3 kJ/mol  ([3,3] sigmatropic shift)
- C=C[C-]1OC(O)(CF)O[S+]1C: Ea = 232 ± 3 kJ/mol   ΔE = 214 ± 3 kJ/mol


Reactions of C=CC(CC#N)OC(=O)CC(C)=O
- CC(=O)CC(=O)OC/C=C/CC#N: Ea = 184 ± 4 kJ/mol   ΔE = 7 ± 4 kJ/mol  ([3,3] sigmatropic shift)
- C=CC(CC#N)OC(=O)/C=C(\C)O: Ea = 251 ± 4 kJ/mol   ΔE = 23 ± 4 kJ/mol  ([1,3] hydrogen shift)
- C=CC(CC#N)OC(=O)CC(=C)O: Ea = 298 ± 4 kJ/mol   ΔE = 46 ± 4 kJ/mol  ([1,3] hydrogen shift)
- C#N.C=CC(=C)OC(=O)CC(C)=O: Ea = 366 ± 9 kJ/mol   ΔE = 123 ± 4 kJ/mol  (loss of hydrogen cyanide)